Loss of ethylene, calculated barrier (gas phase, electronic energies; closed-shell steps only; machine-learned potential)

(barrier; kcal/mol)
- C/C=C(/S)C(C)(Cl)CC → C=C.CC/C(S)=C(/C)Cl: 59.0 ± 0.6
- CCOC(C)C(=O)O → C=C.CC(O)C(=O)O: 71.2 ± 0.3
- CCN1NSCC1C → C=C.CC1CSNN1: 78.8 ± 0.6
- CCC(C)(/C=N/C)N=N → C/N=C/C(C)=N\N.C=C: 59.7 ± 0.7
- C/C=N/C(N)(CC)CO → C=C.CC/N=C(\N)CO: 60.8 ± 0.6
- C#CC(/C=N/NC)CC → C=C.C=C=C/C=N/NC: 60.7 ± 0.6
- CCC(C)(C=C(C)C)SF → C/C(=C/C(C)C)SF.C=C: 63.6 ± 0.7
- CCNC(=S)C(=O)F → C=C.NC(=S)C(=O)F: 85.2 ± 0.6
- CCNC1([SiH3])CBOC1 → C=C.NC1([SiH3])CBOC1: 73.7 ± 0.6
- CCN(C)C(=S)/C(C)=C/Cl → C=C.CNC(=S)/C(C)=C/Cl: 88.4 ± 0.7
- CC#CC(=C=S)CC → C=C.CC=C=C=C=S: 61.6 ± 0.6
- CCO[C@@]1(C)N=C[C@@]1(C)Cl → C=C.C[C@]1(O)N=C[C@@]1(C)Cl: 66.3 ± 0.7
- CCOC(C)[SiH2]CC → C=C.CC[SiH2]C(C)O: 72.0 ± 0.6